Calculated reactions, lowest barriers found (gas phase, electronic energies; products apart; closed-shell steps only; machine-learned potential)

From C=C=CCC(F)(F)F

| product | barrier (kcal/mol) | reaction energy (kcal/mol) |
|---|---|---|
| C=C/C=C/C(F)(F)F | 73.1 ± 0.6 | -12.3 ± 0.6 |
| C=C=CC=C(F)F.F | 74.3 ± 0.6 | +28.5 ± 0.6 |
| C#C/C=C/C(F)(F)F.[H][H] | 81.7 ± 0.6 | +38.5 ± 0.6 |
| CC1=CC1C(F)(F)F | 99.2 ± 0.6 | +14.6 ± 0.6 |
| C=C=CC(F)(F)CF | 106.5 ± 0.6 | +15.8 ± 0.6 |
| FCC1=CCC1(F)F | 107.1 ± 2.1 | +8.1 ± 0.6 |
| C=C=CC(F)C(F)F | 111.6 ± 0.6 | +15.5 ± 0.6 |